Isomers by computed energy, kcal/mol (gas phase, no zero-point energy; best shapes found; machine-learned potential)

| isomer | energy |
|---|---|
| [O-]N(O)C=S | 0.0 |
| O=[N+]([O-])C[S-] | 1.5 ± 0.4 |
| O=NCS[O-] | 13.9 ± 0.4 |
| [O-][N+]([O-])=CS | 15.4 ± 0.4 |

| isomer | energy |
|---|---|
| C/C=C1/OC=NC=C1O | 0.0 |
| C/C=C1/OCN=CC1=O | 2.6 ± 0.6 |
| CCC1=C([O-])C=[N+]=CO1 | 5.6 ± 0.7 |
| C=CC1=C(O)C=NCO1 | 8.4 ± 0.6 |
| C=N[C@@H]1C(=O)C(=O)[C@H]1C | 13.1 ± 0.6 |

| isomer | energy |
|---|---|
| N=CC1(N)C=CNC1=O | 0.0 |
| N=CC1(N)CC=NC1=O | 5.5 ± 0.6 |
| N[C@@H]1N[C@@]12C=CNC2=O | 8.7 ± 0.6 |
| N=C[C@@]12N[C@@H]1CNC2=O | 9.4 ± 0.6 |
| N=CC1(N)C=CN=C1O | 15.8 ± 0.6 |
| N=CC1([NH3+])C=CN=C1[O-] | 25.4 ± 0.6 |

| isomer | energy |
|---|---|
| C=C[C@@H]1[C@@H](C)CC[C@@]1(F)S | 0.0 |
| C=CCC(C)CCC(F)=S | 12.5 ± 0.7 |
| C=C[C@@H](C(F)=S)[C@@H](C)CC | 14.4 ± 0.7 |

| isomer | energy |
|---|---|
| [S-]c1ccc(CCl)cc1 | 0.0 |
| [S-]Cc1ccc(Cl)cc1 | 11.9 ± 0.6 |
| S[CH-]c1ccc(Cl)cc1 | 32.0 ± 0.6 |
| SCc1c[c-]c(Cl)cc1 | 52.0 ± 0.6 |
| [CH2-]Sc1ccc(Cl)cc1 | 55.0 ± 0.7 |

| isomer | energy |
|---|---|
| C[C@]12CP[C@H](CCC1=O)C2 | 0.0 |
| C=C1OC[C@@H]2C[C@@]1(C)CP2 | 21.7 ± 0.7 |
| C=C1CC(PC)COC1=C | 39.5 ± 0.7 |
| C=C1OCC=PCC1(C)C | 42.5 ± 0.7 |
| C=P[C@@H]1CO[C@H]2C[C@@]2(C)C1 | 53.1 ± 0.7 |